Computed reactions, easiest found (electronic energies, gas phase; products apart; ±1.8 kJ/mol)

**O=C=NC1=C2OCNC2N1**
→ N=C(N=C=O)C1=CNCO1: ΔE = -166 kJ/mol; barrier 52 kJ/mol  (ring opening)
→ O=C/N=C1\N2[C@H]3NCO[C@]132: ΔE = 78 kJ/mol; barrier 233 kJ/mol


**CC1=CC(=S)N1**
→ CC(=N)C=C=S: ΔE = -44 kJ/mol; barrier 65 kJ/mol  (ring opening)
→ C#CC.N=C=S: ΔE = 39 kJ/mol; barrier 204 kJ/mol  (retro-[2+2] cycloaddition)
→ CC1=CC(S)=N1: ΔE = 118 kJ/mol; barrier 257 kJ/mol  ([1,3] hydrogen shift)
→ C=C1C=C(S)N1: ΔE = 46 kJ/mol; barrier 278 kJ/mol  ([1,5] hydrogen shift)